Computed reactant, transition state and product (gas phase, electronic energies; from a machine-learned potential, ±0.6 kcal/mol)

O[C@@H]1CCS[C@@]1(F)Br → Br.OC1=C(F)SCC1 (loss of hydrogen bromide)

Start (Å)
O 0.667 -1.634 0.099
C 0.749 -0.268 0.433
C -0.604 0.146 0.966
C -1.559 0.077 -0.222
S -0.642 0.760 -1.642
C 0.956 0.563 -0.846
F 1.850 -0.066 -1.669
Br 1.782 2.276 -0.388
H 1.432 -1.862 -0.434
H 1.566 -0.072 1.130
H -0.913 -0.523 1.767
H -0.546 1.163 1.352
H -2.451 0.678 -0.073
H -1.838 -0.950 -0.442

Saddle point (Å), 38.5 kcal/mol above the start
O 1.549 -1.463 0.604
C 0.769 -0.366 0.227
C -0.669 -0.440 0.721
C -1.499 0.470 -0.182
S -0.768 0.332 -1.852
C 0.645 -0.242 -1.248
F 1.639 -0.520 -2.013
Br 0.851 2.882 0.127
H 2.394 -1.142 0.926
H 1.183 0.636 0.499
H -1.008 -1.475 0.659
H -0.736 -0.096 1.750
H -1.357 1.523 0.074
H -2.547 0.192 -0.261

Product (Å), 19.7 kcal/mol from the start
O 1.718 -1.191 0.573
C 0.632 -0.665 -0.054
C -0.698 -0.499 0.617
C -1.526 0.386 -0.320
S -0.963 0.059 -2.028
C 0.592 -0.421 -1.369
F 1.603 -0.601 -2.210
Br 1.641 2.425 1.215
H 1.771 -0.828 1.462
H 1.374 1.506 0.158
H -1.158 -1.480 0.759
H -0.603 -0.024 1.595
H -1.344 1.437 -0.107
H -2.591 0.184 -0.262

Bond lengths, start to saddle to product (Å; atoms in order): C2–H10 1.09, 1.12, 2.30; C6–Br8 1.96, 3.42, 3.99; Br8–H10 2.80, 2.30, 1.43